Calculated relative energies of isomers, kJ/mol (electronic energies, gas phase; best shapes found; from a machine-learned potential, ±2 kJ/mol)

| isomer | energy |
|---|---|
| C=C(C)/C(O)=N/C | 0 |
| CN1C(=O)C1(C)C | 70 |
| C=N[C@]1(O)C[C@@H]1C | 83 |
| CNC1(C)CC1=O | 130 |
| C/N=C(\C)C[C]O | 217 |
| CN1[C@@]2(C)C[C@@]12O | 235 |

| isomer | energy |
|---|---|
| CNC[C@H]1[C@H](C)CCP1O | 0 |
| CNC/C=C(\C)CCPO | 111 |
| C[C@H](CCPO)[C@@H]1CN1C | 145 |